Loss of hydrogen fluoride, calculated barrier and reaction energy (gas phase, no zero-point energy; products apart; closed-shell steps only)

barrier, reaction energy in kcal/mol
C[Si@@H](ON)[C@](C)(F)Cl | C/C(Cl)=[Si](/C)ON.F | 80.2 ± 0.6 | 37.1 ± 0.6
N/N=C/C(F)(F)F | F.N=NC=C(F)F | 76.2 ± 0.5 | 30.8 ± 0.5
C#CC(O)(F)C(=C)N | C#CC(=O)C(=C)N.F | 40.8 ± 0.6 | 1.8 ± 0.6
C[C@@H](N)[C@H]1N[C@@H]1F | C[C@@H](N)[C@@H]1C=N1.F | 58.3 ± 0.5 | 21.8 ± 0.5
CCOCC(F)(Cl)CC | CCO/C=C(\Cl)CC.F | 68.9 ± 0.6 | 14.8 ± 0.6
C=COC(=O)CC(F)F | C=COC(=O)/C=C\F.F | 68.1 ± 0.6 | 22.3 ± 0.6
NC1CCC(F)=C(O)C1 | F.NC1CCC(=C=O)C1 | 65.0 ± 0.6 | 15.2 ± 0.6
CC/C(F)=C\SN | CCC#CSN.F | 70.7 ± 0.5 | 25.6 ± 0.5
CC[C@@H](Cl)[C@](C)(N)F | CC/C(Cl)=C(/C)N.F | 75.9 ± 0.6 | 19.3 ± 0.6
COCC(N)(F)Cl | COCC(=N)Cl.F | 46.3 ± 0.5 | 12.7 ± 0.5
CC/C(F)=C\SN | CC=C=CSN.F | 74.4 ± 0.5 | 26.4 ± 0.5
N/N=C/CF | C=CN=N.F | 65.5 ± 0.4 | 14.0 ± 0.3
N/N=C/C(F)(F)F | F.NN=C=C(F)F | 86.5 ± 0.5 | 50.5 ± 0.5
C[N+](C)(/C=C/CF)[B-](F)(F)F | C[N+]1(C)/C(=C/CF)[B-]1(F)F.F | 84.3 ± 0.8 | 66.0 ± 0.8
CCC(C)(F)/C(=N/C)C(C)=O | C=C(CC)/C(=N/C)C(C)=O.F | 67.3 ± 0.8 | 14.6 ± 0.8